Lowest calculated barriers found (gas phase, electronic energies; relative to separate molecules; ±0.7 kcal/mol)

Start: N#CC=C=O.c1c[nH]cn1

| product | barrier (kcal/mol) | reaction energy (kcal/mol) |
|---|---|---|
| N#C[C@H]1C(=O)[C@@H]2C=N[C@H]1N2 | 27.9 | -4.0 |
| O=C1C=C=N[C@H]2NC=N[C@@H]12 | 29.3 | 25.5 |
| N#C[C@H]1C(=O)[C@H]2N=C[C@@H]1N2 | 33.8 | -1.4 |
| O=C=CC1=N[C@H]2C=N[C@@H]1N2 | 36.2 | 18.0 |
| O=C=C=C=NC1CN=CN1 | 40.8 | 15.9 |
| N=C(C=C=O)n1ccnc1 | 47.2 | -9.2 |